Isomers, calculated energies in kcal/mol (gas phase, no zero-point energy; best shapes found; ±0.7 kcal/mol)

| isomer | energy |
|---|---|
| CC(CCC(=O)F)C(=S)Cl | 0.0 |
| CC(CCC(=S)Cl)C(=O)F | 0.1 |
| C[C@H]1CC[C@]1(F)OC(=S)Cl | 25.7 |